Computed reactions, easiest found (electronic energies, gas phase; products in contact)

{
 "reactant": "C=C(CC[O-])C1CCC1",
 "reactions_kj_mol": [
  {
   "product": "C=C(CCO)[C-]1CCC1",
   "reaction_energy": 26,
   "barrier": 44,
   "error": 2,
   "type": "[1,5] hydrogen shift"
  },
  {
   "product": "[CH-]=C(CCO)C1CCC1",
   "reaction_energy": 75,
   "barrier": 81,
   "error": 2,
   "type": "[1,5] hydrogen shift"
  },
  {
   "product": "C1CC([C-]2CCOC2)C1",
   "reaction_energy": 90,
   "barrier": 102,
   "error": 2,
   "type": "ring closure (ring of 5)"
  },
  {
   "product": "C=C1CCOCC1C[CH2-]",
   "reaction_energy": 91,
   "barrier": 187,
   "error": 8,
   "type": "[1,7] shift of a group"
  },
  {
   "product": "C=C(/C=C/C[CH2-])CCO",
   "reaction_energy": 93,
   "barrier": 238,
   "error": 2
  },
  {
   "product": "C=CC([CH2-])C(=C)CCO",
   "reaction_energy": 114,
   "barrier": 241,
   "error": 2
  }
 ]
}

{
 "reactant": "C=C(CC#N)CC([O-])CC#N",
 "reactions_kj_mol": [
  {
   "product": "N#CC[C-]1COC(CC#N)C1",
   "reaction_energy": 109,
   "barrier": 125,
   "error": 3,
   "type": "ring closure (ring of 5)"
  },
  {
   "product": "C=C([CH-]C(O)CC#N)CC#N",
   "reaction_energy": 57,
   "barrier": 167,
   "error": 3,
   "type": "[1,3] hydrogen shift"
  },
  {
   "product": "C=C1COC(CC#N)C1.[C-]#N",
   "reaction_energy": 56,
   "barrier": 178,
   "error": 3,
   "type": "loss of cyanide"
  }
 ]
}

{
 "reactant": "C=CCC([O-])C(F)(F)F",
 "reactions_kj_mol": [
  {
   "product": "C=[C-]CC(O)C(F)(F)F",
   "reaction_energy": 105,
   "barrier": 108,
   "error": 3,
   "type": "[1,4] hydrogen shift"
  },
  {
   "product": "FC(F)(F)C1C[CH-]CO1",
   "reaction_energy": 110,
   "barrier": 111,
   "error": 3,
   "type": "ring closure (ring of 5)"
  },
  {
   "product": "C=C[CH-]C(O)C(F)(F)F",
   "reaction_energy": 47,
   "barrier": 152,
   "error": 3,
   "type": "[1,3] hydrogen shift"
  },
  {
   "product": "C=CCC1OC1(F)F.[F-]",
   "reaction_energy": 71,
   "barrier": 157,
   "error": 3,
   "type": "loss of fluoride"
  },
  {
   "product": "C=CC[C-](O)C(F)(F)F",
   "reaction_energy": 108,
   "barrier": 235,
   "error": 3,
   "type": "[1,2] hydrogen shift"
  }
 ]
}